Easiest reactions found, calculated (electronic energies, gas phase; reactants and products apart; closed-shell steps only; ±0.6 kcal/mol)

FC1NNSS1.OCC1=C(O)C1
→ OC[C@@]1(N2NSS[C@H]2F)C[C@H]1O: Ea = 44 kcal/mol, ΔE = -42 kcal/mol

---

C=CN(C)C[N+](=O)[O-]
→ CN1CN2OCC1O2: Ea = 37 kcal/mol, ΔE = 4 kcal/mol
→ C=CN(C)CON=O: Ea = 38 kcal/mol, ΔE = -1 kcal/mol
→ O=NO.[CH]N(C)C=C: Ea = 43 kcal/mol, ΔE = 53 kcal/mol
→ C=CN(C)/C=[N+](\[O-])O: Ea = 65 kcal/mol, ΔE = 13 kcal/mol

---

CC#CB(C=C=O)CO
→ CC#CB1C=C(O)OC1: Ea = 40 kcal/mol, ΔE = -10 kcal/mol
→ CC#CB1COC(=O)C1: Ea = 49 kcal/mol, ΔE = -14 kcal/mol
→ C/C=C1\COB1C=C=O: Ea = 59 kcal/mol, ΔE = -28 kcal/mol
→ C/C=C1/OCB1C=C=O: Ea = 59 kcal/mol, ΔE = 8 kcal/mol
→ C/C=C1\B(CO)C1=C=O: Ea = 78 kcal/mol, ΔE = 28 kcal/mol
→ CC1=CB(C=C=O)CO1: Ea = 85 kcal/mol, ΔE = -27 kcal/mol
→ C=C=C1B(CO)C1C=O: Ea = 89 kcal/mol, ΔE = 50 kcal/mol
→ CC#CB(C#CO)CO: Ea = 96 kcal/mol, ΔE = 37 kcal/mol